Calculated reactions (electronic energies, gas phase; relative to separate molecules; machine-learned potential, ±0.6 kcal/mol)

reaction, barrier (kcal/mol)
COP/C(C(=O)O)=C(\N)CF -> CO[PH2]=C(C(=N)CF)C(=O)O | 30.3
COP/C(C(=O)O)=C(\N)CF -> COPC(=C(O)O)/C(N)=C/F | 36.2
COP/C(C(=O)O)=C(\N)CF -> COP/C=C(\N)CF.O=C=O | 55.5
COP/C(C(=O)O)=C(\N)CF -> COPC(=C=O)/C(N)=C/F.O | 58.9
CB(O)C(C)Cl.S=c1occn1Cl -> C[C@H](Cl)B(O)[C@@H]1[C@H](C)OC(=S)N1Cl | 43.8
CB(O)C(C)Cl.S=c1occn1Cl -> CB(O[C@H]1CN(Cl)C(=S)O1)[C@@H](C)Cl | 65.5
CSC(O)/N=C(/C)N -> CC(=N)/N=C/O.CS | 27.7
CSC(O)/N=C(/C)N -> CS/C=N/C(C)=N.O | 31.4
CSC(O)/N=C(/C)N -> CC(=N)/N=C\O.CS | 32.7
CSC(O)/N=C(/C)N -> CS/C=N\C(C)=N.O | 33.9
CSC(O)/N=C(/C)N -> CC(=N)N.CSC=O | 37.5
CSC(O)/N=C(/C)N -> CSC(C)(N)/N=C/O | 42.6
CSC(O)/N=C(/C)N -> C=C(N)NC(O)SC | 66.1
CN(C)C/C(CC#N)=N/[OH2+] -> C=[N+](C)C.N#CCC#N.O | 2.7